Easiest reactions found, calculated (gas phase, electronic energies; reactants and products apart; closed-shell steps only; from a machine-learned potential)

# CC(=O)/C(F)=C1\CNC1F
→ C/C(O)=C(\F)C1=CNC1F: Ea = 43.2 ± 0.7 kcal/mol; reaction energy 13.8 ± 0.7 kcal/mol  ([1,5] hydrogen shift)
→ CC(=O)/C(F)=C1/C=NC1.F: Ea = 45.4 ± 0.7 kcal/mol; reaction energy 12.3 ± 0.7 kcal/mol  (loss of hydrogen fluoride)
→ CC(=O)[C@]1(F)[C@H]2[C@H](F)N[C@H]21: Ea = 68.8 ± 0.8 kcal/mol; reaction energy 6.8 ± 0.7 kcal/mol
→ CC(=O)C1=C(F)C(F)NC1: Ea = 106.6 ± 0.7 kcal/mol; reaction energy -24.4 ± 0.7 kcal/mol

---

# BCC1=CN1C.OCC(O)CS
→ BC[C@]1(C[C@@H](O)CO)[C@@H](S)N1C: Ea = 66.4 ± 2.2 kcal/mol; reaction energy -63.1 ± 0.8 kcal/mol